Computed reactions, easiest found (gas phase, electronic energies; machine-learned potential, ±0.6 kcal/mol)

Reactant: C#CC1=C(N)OCCC1
Product: C=C=C1CCCOC1=N
Barrier: 43.1 kcal/mol
Reaction energy: 1.2 kcal/mol

Reactant: C#CC1=C(N)OCCC1
Product: C#CC1=C([NH-])[OH+]CCC1
Barrier: 65.2 kcal/mol
Reaction energy: 60.3 kcal/mol